Isomers, calculated energies in kJ/mol (gas phase, electronic energies; best shapes found)

C=C(C)[SiH2]C=C=O < CC(=[SiH2])CC=C=O < C=C(C)[SiH-]CC#[O+] < C#COC1(C)C[SiH2]1
0, 158 ± 2, 186 ± 2, 286 ± 2

COC(C=[N+]([O-])[O-])OC(F)(F)F < COC([O-])/C=[N+](/[O-])OC(F)(F)F < COC([C]N([O-])O)OC(F)(F)F
0, 108 ± 4, 131 ± 4

COCC1CCCO1 < C=CC(CCO)OC < COC/C=C/C(C)O < COC/C=C/CCO < COCC(O)C1CC1 < COCCC1CCO1
0, 32 ± 1, 33 ± 1, 42 ± 1, 54 ± 1, 75 ± 1

C[C@@H]1NS[C@@H](Cl)[C@]1(C)N < CC(=N)C(C)NSCCl < C=C(N)C(C)NSCCl < C[C@@H]1N(SCCl)[C@]1(C)N
0, 47 ± 3, 62 ± 3, 106 ± 3